Computed activation energies (gas phase, electronic energies; from a machine-learned potential, ±3 kJ/mol)

reactant: C[CH:1]([CH3:2])[O:3]C1=[CH:4]POC1
product: C1OP[CH2:4]C1=[O:3].C[CH:1]=[CH2:2]
bonds: broken C1–O3, C2–H5; formed C4–H5
barrier: 203 kJ/mol

reactant: C[CH:2]([CH3:1])[O:3]C1=CPOC1
product: C1=C([OH:3])COP1.C[CH:2]=[CH2:1]
bonds: broken C1–H4, C2–O3; formed O3–H4
barrier: 278 kJ/mol

reactant: CC(C)OC1=C[PH:1][O:2][CH2:3]1
product: CC(C)O/C(C=[PH:1])=[CH:3]/[OH:2]
bonds: broken P1–O2, C3–H4; formed O2–H4
barrier: 335 kJ/mol